Calculated reactions, lowest barriers found (gas phase, no zero-point energy; reactants and products apart)

reaction, barrier, reaction energy (kcal/mol)
[NH+]#CN(CC(=O)O)[B-](F)(F)F>>N=C1OC(O)C=[N+]1[B-](F)(F)F,53.5 ± 0.8,6.8 ± 0.8
[NH+]#CN(CC(=O)O)[B-](F)(F)F>>CN(C#[NH+])[B-](F)(F)F.O=C=O,77.3 ± 0.8,2.2 ± 0.8
[NH+]#CN(CC(=O)O)[B-](F)(F)F>>O.[NH+]#CN(C=C=O)[B-](F)(F)F,81.2 ± 0.8,53.4 ± 0.8
OC1(CC=S)CN1>>NCC(=O)CC=S,43.3 ± 0.5,-20.0 ± 0.5
OC1(CC=S)CN1>>C=CS.O=C1CN1,45.7 ± 0.5,22.4 ± 0.5
OC1(CC=S)CN1>>C=CS.OC1=NC1,47.8 ± 0.5,30.3 ± 0.5
OC1(CC=S)CN1>>S[C@H]1C[C@]2(CN2)O1,49.1 ± 0.5,10.4 ± 0.5
OC1(CC=S)CN1>>[CH2-]/[NH+]=C(\O)CC=S,49.2 ± 0.6,23.6 ± 0.5
OC1(CC=S)CN1>>NC/C(O)=C\C=S,53.2 ± 0.5,-20.6 ± 0.5
OC1(CC=S)CN1>>C/N=C(\O)CC=S,65.5 ± 0.5,-18.3 ± 0.5
OC1(CC=S)CN1>>O.S=CCC1=NC1,66.5 ± 0.5,23.0 ± 0.5
C=CC(Cl)(CF)C(O)O>>C/C=C(/Cl)CF.O=CO,45.3 ± 0.6,1.7 ± 0.6
C=CC(Cl)(CF)C(O)O>>C=CC(Cl)(C=O)CF.O,47.8 ± 0.6,13.5 ± 0.6
C=CC(Cl)(CF)C(O)O>>C=C/C(=C\F)C(O)O.Cl,52.5 ± 0.7,15.5 ± 0.6
C=CC(Cl)(CF)C(O)O>>C=CC(F)(CCl)C(O)O,57.5 ± 0.7,-1.1 ± 0.6
C=CC(Cl)(CF)C(O)O>>C=C[C@](O)(CF)[C@@H](O)Cl,58.5 ± 0.7,4.8 ± 0.6
C=CC(Cl)(CF)C(O)O>>C=C/C(=C/F)C(O)O.Cl,64.8 ± 0.6,17.4 ± 0.6
C=CC(Cl)(CF)C(O)O>>C=C=C(CF)C(O)O.Cl,75.5 ± 0.6,28.4 ± 0.6
C=CC(Cl)(CF)C(O)O>>O[C@H]1OCC[C@@]1(Cl)CF,76.4 ± 0.6,-9.6 ± 0.6
C=CC(O)(O)C(C)C>>C=CC(=O)C(C)C.O,43.9 ± 0.3,6.3 ± 0.3
C=CC(O)(O)C(C)C>>C=CC.CC=C(O)O,62.2 ± 0.3,23.9 ± 0.3
C=CC(O)(O)C(C)C>>CC(C)[C@]1(O)O[C@H]1C,68.6 ± 0.3,8.8 ± 0.3
C=CC(O)(O)C(C)C>>C=CC(O)=C(C)C.O,71.1 ± 0.3,14.8 ± 0.3
C=CC(O)(O)C(C)C>>C=C=C(O)C(C)C.O,75.5 ± 0.3,31.0 ± 0.3
C=CC(O)(O)C(C)C>>C=CC(=O)O.CCC,80.8 ± 0.4,-1.8 ± 0.3
C=C=NC(C)O.OCC1C=CN1>>C=C=N[C@H](C)O[C@@H]1C[C@@H](CO)N1,32.6 ± 0.8,-23.5 ± 0.8
O=C(Cl)C1(CO)CN1>>Cl.O=C1OCC12CN2,39.2 ± 0.6,13.7 ± 0.6
O=C(Cl)C1(CO)CN1>>C=[NH+]/C(CO)=C(\[O-])Cl,40.7 ± 0.6,2.3 ± 0.6
O=C(Cl)C1(CO)CN1>>Cl.O=C1N2CC12CO,54.5 ± 0.6,36.5 ± 0.6
O=C(Cl)C1(CO)CN1>>O[C@]1(Cl)OC[C@]12CN2,61.8 ± 0.6,19.3 ± 0.6
O=C(Cl)C1(CO)CN1>>C/N=C(\CO)C(=O)Cl,69.7 ± 0.6,-5.7 ± 0.6
O=C(Cl)C1(CO)CN1>>OCC1(Cl)CN1.[C-]#[O+],72.0 ± 0.6,11.3 ± 0.6